Calculated relative energies of isomers, kJ/mol (electronic energies, gas phase; best shapes found)

C/C(O)=C/N=C(\C)F < CC(=O)/C=N\C(C)F < CO/C(C)=C\N=C\F
0, 31 ± 2, 95 ± 2

C=C1CNPC(C)(F)O1 < CC(=O)CN/P=C(\C)F < C=C(F)CNPC(C)=O < C=C(O)CN/P=C(/C)F < CC1=[O+]C(C)(F)[P-]NC1 < CP1NC[C]OC1(C)F
0, 14 ± 3, 19 ± 3, 44 ± 3, 136 ± 9, 181 ± 3

CC1=NCC(NO)O1 < CC1=NCC(O)NO1 < C/C(=N/CC=O)ON < CC1=[NH+]CC([O-])NO1
0, 13 ± 2, 71 ± 2, 152 ± 2

C/N=C(\C)C(C)C(C)=O < C=C(O)C(C)/C(C)=N/C < C=N[C@]1(C)[C@@H](C)[C@@]1(C)O
0, 52 ± 3, 101 ± 3

C=C(F)[C@]1(O)CC(=O)[C@@H]1S < C=C(F)C(C)(O)C(=S)C=O < C[C@@]1(F)O[C@H]2C[C@]1(O)C2=S < C=C(F)[C@]1(O)C[C@H](O)C1=S < C[C@]1(F)O[C@]12C[C@H](O)C2=S < C=C(F)[C@H](O)C[C@@H]1OC1=S
0, 4 ± 3, 12 ± 3, 51 ± 3, 68 ± 3, 77 ± 3